Computed reactions and barriers (gas phase, electronic energies; products apart; ±3 kJ/mol)

C=C[C@](C#CP)(CF)[C@H:1]([NH2:2])[OH:3]>>C=CC(C#CP)(CF)[CH:1]=[O:3].[NH3:2]
broken C1–N2, O3–H4; formed N2–H4
activation energy 166 kJ/mol   energy change +60 kJ/mol

O[C@H:3]([C@:2](C#CP)(C=[CH2:1])CF)[NH2:4]>>FC/[C:2](C#CP)=C\[CH3:1].O[CH:3]=[NH:4]
broken C2–C3, N4–H5; formed C1–H5
activation energy 175 kJ/mol   energy change +37 kJ/mol

O[C@H:3]([C@:2](C#CP)(C=[CH2:1])CF)[NH2:4]>>FC/[C:2](C#CP)=C/[CH3:1].O[CH:3]=[NH:4]
broken C2–C3, N4–H5; formed C1–H5
activation energy 192 kJ/mol   energy change +25 kJ/mol

C=C[C@](C#CP)(CF)[C@H:1]([NH2:2])[OH:3]>>C=CC(C#CP)(CF)[CH:1]=[NH:2].[OH2:3]
broken C1–O3, N2–H4; formed O3–H4
activation energy 258 kJ/mol   energy change +74 kJ/mol

N[C@@H]([C@@](C#CP)(CF)[CH:2]=[CH2:1])[OH:3]>>N[C@H]1[C@@](C#CP)(CF)[CH2:2][CH2:1][O:3]1
broken O3–H4; formed C1–O3, C2–H4
activation energy 331 kJ/mol   energy change -41 kJ/mol

C=C[C@@](CF)([C@H](O)[NH2:3])[C:1]#[C:2]P>>C=C[C@@]1(CF)[C@H](O)[NH:3][C:2](P)=[CH:1]1
broken N3–H4; formed C1–H4, C2–N3
activation energy 341 kJ/mol   energy change -101 kJ/mol